Computed reactions, easiest found (gas phase, no zero-point energy; reactants and products apart)

reactant: CCS/C(=C\O)SC
product: C=C.CSC(=S)CO
barrier: 55 ± 1 kcal/mol
reaction energy: 22 ± 1 kcal/mol

reactant: CCS/C(=C\O)SC
product: CCSC(C=O)SC
barrier: 61 ± 1 kcal/mol
reaction energy: 0 ± 1 kcal/mol

reactant: CCS/C(=C\O)SC
product: CC.CSC(=S)C=O
barrier: 65 ± 1 kcal/mol
reaction energy: 15 ± 1 kcal/mol

reactant: B[C@@H]1OC=CC(=S)[C@@]1(C)O
product: CC1(O)CBOC=CC1=S
barrier: 32 ± 1 kcal/mol
reaction energy: -44 ± 1 kcal/mol

reactant: B[C@@H]1OC=CC(=S)[C@@]1(C)O
product: [BH2-]=C1OC=CC(=[SH+])C1(C)O
barrier: 47 ± 1 kcal/mol
reaction energy: 18 ± 1 kcal/mol

reactant: B[C@@H]1OC=CC(=S)[C@@]1(C)O
product: C[C@@]1(O)C2=CCO[C@H]1BS2
barrier: 50 ± 1 kcal/mol
reaction energy: 7 ± 1 kcal/mol

reactant: C=C(C=O)C1(C)C=C(O)O1
product: C=C(C=O)/C(C)=C\C(=O)O
barrier: 20 ± 1 kcal/mol
reaction energy: -38 ± 1 kcal/mol

reactant: C=C(C=O)C1(C)C=C(O)O1
product: C=C(C=O)/C(C)=C/C(=O)O
barrier: 24 ± 1 kcal/mol
reaction energy: -36 ± 1 kcal/mol

reactant: C=C(C=O)C1(C)C=C(O)O1
product: C[C@@]1(C=O)[C@H]2C(=O)O[C@]21C
barrier: 50 ± 1 kcal/mol
reaction energy: -15 ± 1 kcal/mol

reactant: C=C(C=O)C1(C)C=C(O)O1
product: C=C(C=O)C(C)(O)C=C=O
barrier: 58 ± 1 kcal/mol
reaction energy: -14 ± 1 kcal/mol

reactant: CC(=N)C1=CC1.CC=C=C(C)N
product: CC=C=C(C)NC(C)(N)C1=CC1
barrier: 43 ± 1 kcal/mol
reaction energy: -12 ± 1 kcal/mol

reactant: C/C=C(\C)OC(=O)S
product: C/C=C(\C)OC(O)=S
barrier: 36 ± 1 kcal/mol
reaction energy: 8 ± 1 kcal/mol

reactant: C/C=C(\C)OC(=O)S
product: C/C=C(\C)O.O=C=S
barrier: 38 ± 1 kcal/mol
reaction energy: -4 ± 1 kcal/mol

reactant: C/C=C(\C)OC(=O)S
product: CC(=O)C(C)C(=O)S
barrier: 55 ± 1 kcal/mol
reaction energy: -8 ± 1 kcal/mol

reactant: C/C=C(\C)OC(=O)S
product: C=C=CC.O=C(O)S
barrier: 57 ± 1 kcal/mol
reaction energy: 28 ± 1 kcal/mol

reactant: C[C@@H]1C=N[C@H](N(C)C)C1
product: C=NC.CC1CC=NC1
barrier: 48 ± 1 kcal/mol
reaction energy: 18 ± 1 kcal/mol

reactant: C[C@@H]1C=N[C@H](N(C)C)C1
product: C[C@@H]1[C]N[C@H](N(C)C)C1
barrier: 78 ± 1 kcal/mol
reaction energy: 33 ± 1 kcal/mol

reactant: C[C@@H]1C=N[C@H](N(C)C)C1
product: CC(C=N)/C=C/N(C)C
barrier: 81 ± 2 kcal/mol
reaction energy: 13 ± 1 kcal/mol